Lowest calculated barriers found (gas phase, electronic energies; products apart; closed-shell steps only; from a machine-learned potential)

Reactions of C/C(=C(/[O-])Cl)c1ccncc1
  C/C(Cl)=C(/[O-])c1ccncc1   barrier 73.9 ± 0.8 kcal/mol   ΔE = 24.9 ± 0.8 kcal/mol

Reactions of C[C@@H](O)[C@H](O)[SiH](N)N
  C/C=C\O.N[SiH](N)O   barrier 38.3 ± 0.6 kcal/mol   ΔE = -17.9 ± 0.6 kcal/mol
  C=CC(O)[SiH](N)N.O   barrier 67.6 ± 0.6 kcal/mol   ΔE = 17.5 ± 0.6 kcal/mol  (loss of water)
  C/C=C(/O)[SiH](N)N.O   barrier 71.7 ± 0.6 kcal/mol   ΔE = 10.0 ± 0.6 kcal/mol  (loss of water)
  CC=O.N[SiH](N)CO   barrier 82.6 ± 0.6 kcal/mol   ΔE = 18.6 ± 0.6 kcal/mol  (loss of acetaldehyde)
  CC(O)C(=O)[SiH](N)N.[H][H]   barrier 91.9 ± 0.6 kcal/mol   ΔE = 24.7 ± 0.6 kcal/mol  (loss of hydrogen)

Reactions of CO[C@@H]1[C@H]2O[C@@H](O)CN12
  CO[C@@H]1[C@@H](O)N1CC=O   barrier 47.6 ± 0.6 kcal/mol   ΔE = 8.8 ± 0.6 kcal/mol
  COC[C@@H]1N=C[C@H](O)O1   barrier 49.9 ± 0.7 kcal/mol   ΔE = -15.7 ± 0.6 kcal/mol
  CO[C@@H]1[C@@H](OC=O)N1C   barrier 91.5 ± 0.6 kcal/mol   ΔE = -0.1 ± 0.6 kcal/mol

Reactions of CC[C@@]1(C)C[C@H](N)N1
  CCC(C)(N)CC=N   barrier 54.4 ± 0.6 kcal/mol   ΔE = -5.8 ± 0.6 kcal/mol
  C=CN.CCC(C)=N   barrier 61.7 ± 2.1 kcal/mol   ΔE = 11.1 ± 0.6 kcal/mol  (retro-[2+2] cycloaddition)
  CCC1(C)CC=N1.N   barrier 62.2 ± 0.6 kcal/mol   ΔE = 15.4 ± 0.6 kcal/mol  (loss of ammonia)
  C/C=C(\C)CC(N)N   barrier 74.2 ± 0.6 kcal/mol   ΔE = -3.6 ± 0.6 kcal/mol
  CCC1(C)C=CN1.N   barrier 77.0 ± 0.6 kcal/mol   ΔE = 24.9 ± 0.6 kcal/mol  (loss of ammonia)

Reactions of CC(=S)N(N)CF
  C=C(S)N(N)CF   barrier 61.9 ± 0.5 kcal/mol   ΔE = 19.7 ± 0.5 kcal/mol  ([1,3] hydrogen shift)
  C/C(=N\N)SCF   barrier 66.3 ± 0.5 kcal/mol   ΔE = 7.5 ± 0.5 kcal/mol  ([1,3] shift of a group)
  CC(=S)N([NH3+])[CH-]F   barrier 70.0 ± 0.5 kcal/mol   ΔE = 69.1 ± 0.5 kcal/mol  ([1,3] hydrogen shift)
  CC([S-])[N+](=N)CF   barrier 90.1 ± 2.1 kcal/mol   ΔE = 38.9 ± 0.5 kcal/mol  ([1,3] hydrogen shift)
  C=NC(C)=S.NF   barrier 98.8 ± 2.1 kcal/mol   ΔE = 55.7 ± 0.5 kcal/mol

Reactions of CNC(=C=C=O)OCl
  C=N.Cl.O=C=C=C=O   barrier 22.1 ± 2.1 kcal/mol   ΔE = -25.8 ± 0.6 kcal/mol
  C/N=C(/C=C=O)OCl   barrier 47.3 ± 0.6 kcal/mol   ΔE = -5.4 ± 0.6 kcal/mol  ([1,3] hydrogen shift)

Reactions of OB(O)/C=C\Cl
  C=CCl.O=BO   barrier 72.7 ± 0.4 kcal/mol   ΔE = 30.5 ± 0.4 kcal/mol
  OB1OC1CCl   barrier 80.7 ± 0.4 kcal/mol   ΔE = 35.4 ± 0.4 kcal/mol
  C=C(Cl)B(O)O   barrier 83.9 ± 0.4 kcal/mol   ΔE = 2.3 ± 0.4 kcal/mol

Reactions of O=[N+]([O-])/C=C\B(O)O
  [O-]/[N+](O)=C/C1OB1O   barrier 52.6 ± 0.6 kcal/mol   ΔE = 46.9 ± 0.6 kcal/mol
  O=NO/C=C\B(O)O   barrier 56.7 ± 0.6 kcal/mol   ΔE = -2.6 ± 0.6 kcal/mol  ([1,2] shift of a group)
  [O-][N+](O)=C=CB(O)O   barrier 66.5 ± 0.6 kcal/mol   ΔE = 37.5 ± 0.6 kcal/mol  ([1,3] hydrogen shift)

Reactions of O/C=C/B(O)O
  O=CCB(O)O   barrier 59.0 ± 0.5 kcal/mol   ΔE = -7.5 ± 0.4 kcal/mol  ([1,3] hydrogen shift)
  OCC1OB1O   barrier 78.8 ± 0.4 kcal/mol   ΔE = 40.0 ± 0.4 kcal/mol
  C#CB(O)O.O   barrier 80.1 ± 0.4 kcal/mol   ΔE = 26.7 ± 0.4 kcal/mol  (loss of water)
  O=C=CB(O)O.[H][H]   barrier 86.7 ± 0.4 kcal/mol   ΔE = 20.6 ± 0.4 kcal/mol  (loss of hydrogen)
  C#C.OB(O)O   barrier 88.7 ± 0.4 kcal/mol   ΔE = 20.2 ± 0.4 kcal/mol  (loss of acetylene)

Reactions of CC/C=C/B(O)O
  CCCC1OB1O   barrier 74.7 ± 0.5 kcal/mol   ΔE = 32.6 ± 0.5 kcal/mol
  OB(O)C1CCC1   barrier 79.7 ± 2.1 kcal/mol   ΔE = 7.4 ± 0.5 kcal/mol
  C=C.C=CB(O)O   barrier 79.9 ± 2.1 kcal/mol   ΔE = 26.5 ± 0.5 kcal/mol  (loss of ethylene)
  C[C@@H]1C[C@H]1B(O)O   barrier 85.1 ± 2.1 kcal/mol   ΔE = 3.0 ± 0.5 kcal/mol

Reactions of NC(=O)/C=C\B(O)O
  NC1(O)C=CB(O)O1   barrier 45.0 ± 0.6 kcal/mol   ΔE = 17.2 ± 0.6 kcal/mol
  N.O=C1C=CB(O)O1   barrier 49.7 ± 0.6 kcal/mol   ΔE = 18.5 ± 0.6 kcal/mol  (loss of ammonia)
  N=C(O)/C=C\B(O)O   barrier 54.8 ± 0.6 kcal/mol   ΔE = 21.3 ± 0.6 kcal/mol  ([1,3] hydrogen shift)
  NC(=O)CC1OB1O   barrier 76.2 ± 0.6 kcal/mol   ΔE = 36.4 ± 0.6 kcal/mol
  [NH2+]=C1CC2O[B-]2(O)O1   barrier 81.8 ± 0.6 kcal/mol   ΔE = 35.1 ± 0.6 kcal/mol

Reactions of N#C/C=C\B(O)O
  N=C1C=CB(O)O1   barrier 62.5 ± 0.6 kcal/mol   ΔE = 1.4 ± 0.5 kcal/mol
  OB(O)N=C1C=C1   barrier 78.1 ± 0.5 kcal/mol   ΔE = 37.1 ± 0.5 kcal/mol
  N#CCC1OB1O   barrier 82.5 ± 0.5 kcal/mol   ΔE = 36.1 ± 0.5 kcal/mol
  C#CB(O)O.C#N   barrier 114.7 ± 0.6 kcal/mol   ΔE = 39.4 ± 0.5 kcal/mol  (loss of hydrogen cyanide)
  OB1C=CC(O)=N1   barrier 118.0 ± 0.5 kcal/mol   ΔE = 19.9 ± 0.5 kcal/mol